Easiest reactions found, calculated (gas phase, electronic energies; products apart)

{
  "reactant": "CO/C(O)=C(\\C)S",
  "reactions_kj_mol": [
    {
      "product": "COC(=O)C(C)S",
      "reaction_energy": -91,
      "barrier": 148,
      "error": 2
    },
    {
      "product": "CC(S)=C=O.CO",
      "reaction_energy": 79,
      "barrier": 205,
      "error": 2,
      "type": "loss of methanol"
    },
    {
      "product": "COC(=O)C(C)=S.[H][H]",
      "reaction_energy": 57,
      "barrier": 222,
      "error": 2,
      "type": "loss of hydrogen"
    },
    {
      "product": "CC(C)(S)C(=O)O",
      "reaction_energy": -141,
      "barrier": 295,
      "error": 9,
      "type": "[1,3] shift of a group"
    }
  ]
}